Lowest calculated barriers found (gas phase, no zero-point energy; reactants and products apart; closed-shell steps only)

{"reactant": "COC(C)(O)Br.O=C1NC1C=S", "reactions_kcal_mol": [{"product": "Br.COC(C)=O.O=C1NC1C=S", "barrier": -2, "reaction_energy": -4, "error": 1, "type": "loss of hydrogen bromide"}]}


{"reactant": "CC1C(=C=N)CNN1C", "reactions_kcal_mol": [{"product": "C=[N+]1NC/C(=C\\[NH-])C1C", "barrier": 52, "reaction_energy": 36, "error": 1, "type": "[1,5] hydrogen shift"}, {"product": "C=CC(=C=N)CNNC", "barrier": 68, "reaction_energy": 16, "error": 1}, {"product": "C[C@@H]1N(C)N2C[C@]12[C]N", "barrier": 69, "reaction_energy": 47, "error": 1}, {"product": "C[C@@H]1N(C)NC[C@]12C=N2", "barrier": 69, "reaction_energy": 15, "error": 1}, {"product": "C=CN(C)NCC=C=N", "barrier": 70, "reaction_energy": 17, "error": 1}, {"product": "CC1C([C-]=N)=CN[NH+]1C", "barrier": 72, "reaction_energy": 67, "error": 1, "type": "hydrogen shift"}, {"product": "C=NC(C)C(=C=N)CN", "barrier": 72, "reaction_energy": -11, "error": 1}]}


{"reactant": "C/C=C\\C#CO.C[C@H](Cl)[C@@H](C)Cl", "reactions_kcal_mol": [{"product": "CCC=C=C(O)C[C@@H](Cl)[C@H](C)Cl", "barrier": 67, "reaction_energy": -32, "error": 1, "type": "addition"}]}


{"reactant": "N[C@@H]1N=C=CC[Si@H]1F", "reactions_kcal_mol": [{"product": "N#CCC[SiH](F)C=N", "barrier": 15, "reaction_energy": -32, "error": 1}, {"product": "N#C[C@@H]1C[Si@@H](F)[C@H]1N", "barrier": 19, "reaction_energy": -29, "error": 2, "type": "[1,3] shift of a group"}]}


{"reactant": "C[C@@H]1N[C@@H](C)/C(=C\\N)O1", "reactions_kcal_mol": [{"product": "C/C=N/C(C)/C(O)=C\\N", "barrier": 43, "reaction_energy": 6, "error": 1}]}


{"reactant": "C/C=C/C(C)(C)S", "reactions_kcal_mol": [{"product": "CCC1SC1(C)C", "barrier": 55, "reaction_energy": -5, "error": 1}, {"product": "C=CC=C(C)C.S", "barrier": 63, "reaction_energy": 18, "error": 2, "type": "loss of hydrogen sulfide"}, {"product": "C[C@@H]1[C@@H](S)C1(C)C", "barrier": 66, "reaction_energy": 7, "error": 2}]}


{"reactant": "C=CCCC[SiH3]", "reactions_kcal_mol": [{"product": "C1CC[SiH2]CC1", "barrier": 55, "reaction_energy": -27, "error": 1}, {"product": "C=CC.C=C[SiH3]", "barrier": 56, "reaction_energy": 23, "error": 1, "type": "loss of propene"}, {"product": "CC1CCC[SiH2]1", "barrier": 57, "reaction_energy": -22, "error": 1}, {"product": "[SiH3]CC1CCC1", "barrier": 73, "reaction_energy": 3, "error": 1}, {"product": "C=C1CCC[SiH2]1.[H][H]", "barrier": 78, "reaction_energy": 13, "error": 1, "type": "loss of hydrogen"}, {"product": "CCC/C=C\\[SiH3]", "barrier": 88, "reaction_energy": -1, "error": 1}, {"product": "C=CC1CC1.[SiH4]", "barrier": 91, "reaction_energy": 35, "error": 2}]}


{"reactant": "CC1=C(F)OC1.N/C=C1/OC1=O", "reactions_kcal_mol": [{"product": "C[C@@H]1CO[C@@]1(F)[C@]1(C=N)OC1=O", "barrier": 23, "reaction_energy": -48, "error": 1, "type": "addition"}, {"product": "C[C@@]12CO[C@]1(F)OC(=C=O)[C@@H]2N", "barrier": 26, "reaction_energy": -56, "error": 1}, {"product": "C[C@@H]1CO[C@@]1(F)N/C=C1/OC1=O", "barrier": 44, "reaction_energy": -37, "error": 1, "type": "addition"}]}